Loss of hydrogen chloride, calculated (gas phase, electronic energies; products apart; closed-shell steps only; ±0.5 kcal/mol)

barrier, reaction energy in kcal/mol
C=C(Cl)C(N)CCl>>C=C=C(N)CCl.Cl  75  28
CC[C@@H]1SCC[C@H]1CCl>>C=C1CCSC1CC.Cl  61  18
CC1(Cl)CNSC1>>CC1=CSNC1.Cl  51  19
O[C@@H]1[C@@H](Cl)CP1Cl>>Cl.O[C@H]1P=C[C@@H]1Cl  63  41
CC#CC(O)(Cl)CN>>CC#CC(=O)CN.Cl  35  8
CNC(F)Cl>>C/N=C/F.Cl  31  13
C=C(Cl)C(N)CCl>>C=C(Cl)CC=N.Cl  60  15
BNC(Cl)(Br)COCOC>>BN/C(Br)=C\OCOC.Cl  42  20
CC(Cl)C1=NCCO1>>C=CC1=NCCO1.Cl  59  16
N[Si@@H]1C[C@@](Cl)(CO)C2=C1C2>>Cl.N[SiH]1CC(CO)=C2C=C21  47  28